Computed reactions, easiest found (gas phase, electronic energies; products apart; machine-learned potential, ±0.6 kcal/mol)

Start: C=C(NCPC)C(N)=S
* CPC/[NH+]=C(\C)C(=N)[S-], energy change 12.4 kcal/mol   barrier 36.8 kcal/mol
* C=C(N)C(N)=S.C=PC, energy change 18.7 kcal/mol   barrier 55.5 kcal/mol
* C=C=NCPC.NC=S, energy change 35.1 kcal/mol   barrier 102.5 kcal/mol